Loss of acetylene: 5 computed examples (electronic energies, gas phase; closed-shell steps only; from a machine-learned potential, ±0.6 kcal/mol)

(barrier; kcal/mol)
C#CC(Br)(C=C)CP>>C#C.C=C=C(Br)CP  69.2
C=CCC#CC(N)NC>>C#C.C=C=CC(N)NC  72.6
C#C[C@H](C=C)O[C@@H](C)NC>>C#C.C=C=COC(C)NC  70.6
C#CC1(S)OC=NS1>>C#C.S=c1ocns1  67.5
C=CC(CC)/C(N)=C/N>>C#C.CC/C=C(\N)CN  70.2